Easiest reactions found, calculated (gas phase, electronic energies; relative to separate molecules; products apart, ions in contact; closed-shell steps only)

C=C1C=C(CC)CON1C

| product | reaction energy (kcal/mol) | barrier (kcal/mol) | kind |
|---|---|---|---|
| C=NC(=C)/C=C(/CC)CO | -19 ± 1 | 61 ± 1 |  |

---

CN1CC(=O)NC1C#N

| product | reaction energy (kcal/mol) | barrier (kcal/mol) | kind |
|---|---|---|---|
| CN1CC(O)=NC1C#N | 9 ± 1 | 54 ± 1 | [1,3] hydrogen shift |
| C[NH+]1CC([O-])=NC1C#N | 33 ± 1 | 64 ± 1 | hydrogen shift |
| CN1C=C(O)NC1C#N | 27 ± 1 | 81 ± 1 | [1,3] hydrogen shift |
| C=NCC(=O)NC=C=N | 33 ± 1 | 83 ± 1 |  |

---

C=C1CNCCC1F

| product | reaction energy (kcal/mol) | barrier (kcal/mol) | kind |
|---|---|---|---|
| C=C(C)C(F)CC=N | 7 ± 1 | 57 ± 1 |  |
| C=C1C=CCNC1.F | 10 ± 1 | 59 ± 1 | loss of hydrogen fluoride |
| C=CC(F)C(=C)CN | 16 ± 1 | 71 ± 1 |  |
| C[C@]12CN1CC[C@@H]2F | 7 ± 1 | 81 ± 1 |  |
| C[C@]12CNC[C@H]1[C@@H]2F | 12 ± 1 | 85 ± 2 |  |
| C=CC(F)CCN=C | 18 ± 1 | 98 ± 2 |  |
| C=NCC(=C)C(C)F | 15 ± 1 | 110 ± 1 |  |

---

C=C=C(Br)C(C)S

| product | reaction energy (kcal/mol) | barrier (kcal/mol) | kind |
|---|---|---|---|
| C=C[C@]1(Br)S[C@@H]1C | -15 ± 1 | 34 ± 1 |  |
| C=C[C@]1(Br)S[C@H]1C | -15 ± 1 | 36 ± 1 |  |
| Br.C=C=C=C(C)S | 23 ± 1 | 60 ± 2 | loss of hydrogen bromide |
| C=C(S)/C(Br)=C/C | -15 ± 1 | 60 ± 1 | [1,3] shift of a group |
| C=CS.CC#CBr | 31 ± 1 | 63 ± 1 |  |
| C=C=CBr.CC=S | 25 ± 1 | 82 ± 1 |  |

---

C[C@]1(Cl)OC[C@@H]2C[C@H]1S2

| product | reaction energy (kcal/mol) | barrier (kcal/mol) | kind |
|---|---|---|---|
| CC12OCC3CC1[S+]32.[Cl-] | 30 ± 1 | 37 ± 1 | loss of chloride |
| C[C@@]12C[C@@H](CO1)S[C@H]2Cl | -12 ± 1 | 58 ± 1 |  |
| C[C@]1(Cl)O[C@@H]2CC[C@H]1S2 | -15 ± 1 | 69 ± 1 |  |
| C[C@H]1C[C@H]2CO[C@]1(Cl)S2 | -10 ± 1 | 74 ± 1 |  |

---

CN[C@H](C)[C@H](N)NN

| product | reaction energy (kcal/mol) | barrier (kcal/mol) | kind |
|---|---|---|---|
| CNC(C)C=N.NN | 19 ± 1 | 55 ± 1 |  |
| C[NH2+]C(C)[C-](N)NN | 66 ± 1 | 69 ± 1 | [1,3] hydrogen shift |
| CNC(C)C(=N)N.N | -25 ± 1 | 76 ± 1 | loss of ammonia |

---

C=CCP(C)Br.CC#CC(O)=S

| product | reaction energy (kcal/mol) | barrier (kcal/mol) | kind |
|---|---|---|---|
| CC1=C=C(O)SCC1CP(C)Br | -14 ± 1 | 27 ± 1 | [4+2] cycloaddition |
| CC1=C=C(O)SC(CP(C)Br)C1 | -13 ± 1 | 30 ± 1 | [4+2] cycloaddition |
| C=C=C(C(O)=S)C(C)CP(C)Br | -28 ± 1 | 34 ± 1 | addition |
| CC#CC(O)(S)C/C=C/P(C)Br | -10 ± 1 | 36 ± 1 | addition |

---

CC(=S)C(=O)NC(N)=O

| product | reaction energy (kcal/mol) | barrier (kcal/mol) | kind |
|---|---|---|---|
| CC(=S)C(=N)O.N=C=O | 34 ± 1 | 36 ± 1 | loss of isocyanic acid |
| CC(=S)C(=O)/N=C(\N)O | 16 ± 1 | 45 ± 1 | [1,3] hydrogen shift |
| C=C([S-])C(=O)/[NH+]=C(/N)O | 46 ± 1 | 46 ± 1 | [1,6] hydrogen shift |
| CC(=S)/C(O)=N\C(N)=O | 19 ± 1 | 52 ± 1 | [1,3] hydrogen shift |
| CC(=S)C(=O)NC(=N)O | 16 ± 1 | 57 ± 1 | [1,3] hydrogen shift |
| CC1(S)OC(=N)NC1=O | 11 ± 1 | 58 ± 1 |  |
| CC(=S)C(=O)N=C=O.N | 34 ± 1 | 60 ± 1 | loss of ammonia |